Calculated reaction energies (electronic energies, gas phase; reactants and products apart)

reaction, reaction energy (kcal/mol)
CO/N=C(/C)Br.O=C(F)C1=NS1 -> C/C(Br)=N/OCNC(=S)C(=O)F | -61 ± 1
C/C=C/OC(C)C(=O)NC -> C/C=C(\NC)OC(C)C=O | 23 ± 1
C/C=C/OC(C)C(=O)NC -> C[C@@H]1CO[C@H](C)C(=O)N1C | -12 ± 1
C/C=C/OC(C)C(=O)NC -> C/C=C/OCC.CN=C=O | 21 ± 1
CCC1(O)CBC1 -> C=C(CC)CBO | -46 ± 1
CCC1(O)CBC1 -> CC1(O)CBCC1 | -22 ± 1
CCC1(O)CBC1 -> C=C(O)CBCC | -8 ± 1
CCC1(O)CBC1 -> B=CC(C)(O)CC | 18 ± 1
C=CN(O)CC1=NOO1 -> C=CN(O)CC(=O)N=O | -46 ± 2
C=CN(O)CC1=NOO1 -> C=C1NOO1.C=CN=O | 42 ± 1
C=CN(O)CC1=NOO1 -> C=C/N=C/C1=NOO1.O | -26 ± 1
COC(C)=C=C(C)CO -> C=O.CC#CC(C)OC | 24 ± 1
COC(C)=C=C(C)CO -> C=O.CC#CC(C)CO | 13 ± 1
COC(C)=C=C(C)CO -> CC(=O)/C(C)=C(/C)CO | -34 ± 1
CCC1=C([SiH3])CO1 -> C=C([SiH3])C(=O)CC | -23 ± 1
CCC1=C([SiH3])CO1 -> CCC(=O)C(C)=[SiH2] | -7 ± 1
CCC1=C([SiH3])CO1 -> CCC1=[O+][CH-]C1[SiH3] | 46 ± 1
CCC1=C([SiH3])CO1 -> C=O.CCC#C[SiH3] | 17 ± 1
Cc1cccp1C.[O-]c1p[n+]#cn1Cl -> CC1(C)C=CC2P1C13N=P21C(=O)N3Cl | -32 ± 2
C=CCC(=C=CN)OC#CCl -> C=CCC#CC(N)C(Cl)=C=O | -38 ± 1
C=CCC(=C=CN)OC#CCl -> C=CC=C=C=CN.O=C=CCl | -15 ± 1
C=CCC(=C=CN)OC#CCl -> N/C=C1/C[C@@H]2C[C@]12OC#CCl | 1 ± 1
C=CCC(=C=CN)OC#CCl -> C=CC/C(=C/C=N)OC#CCl | -17 ± 1
C=CCC(=C=CN)OC#CCl -> C=CCC(N)C#COC#CCl | 20 ± 1
C=CCC(=C=CN)OC#CCl -> N/C=C1\CCC=C1OC#CCl | -37 ± 1